Loss of ethanol, calculated (gas phase, electronic energies; products apart; closed-shell steps only)

(reaction energy; kJ/mol)
- N#CC/C=C(\O)CCO → CCO.N#CCC=C=O: +102 ± 3
- C=CCC(C)(C)C(C)O → C=CCC(=C)C.CCO: +107 ± 2
- C=C(O)CCO → C=C=O.CCO: +75 ± 1
- OCC/C(O)=C/c1cccs1 → CCO.O=C=Cc1cccs1: +93 ± 3
- CC(C)C(P)CCO → CC(C)C=P.CCO: +81 ± 2
- CC=C=C(C)OCC → C=C=C=CC.CCO: +120 ± 1